Computed reactions, easiest found (gas phase, no zero-point energy; products apart; from a machine-learned potential, ±3 kJ/mol)

**CC[C@@]1(F)N=CC[C@H]1C**
* CCC1=NC=CC1C.F, barrier 222 kJ/mol; reaction energy 56 kJ/mol  (loss of hydrogen fluoride)
* CCC1=C(C)CC=N1.F, barrier 232 kJ/mol; reaction energy 50 kJ/mol  (loss of hydrogen fluoride)
* C=C.CC1CCN=C1F, barrier 266 kJ/mol; reaction energy 114 kJ/mol  (loss of ethylene)
* CC.CC1C=CN=C1F, barrier 322 kJ/mol; reaction energy 97 kJ/mol  (loss of ethane)